Easiest reactions found, calculated (electronic energies, gas phase; relative to separate molecules; products apart, ions in contact; closed-shell steps only; from a machine-learned potential)

# BrC#CC1NO1.OC1=C[C]SC1
  OC1=C/C(=C(/[C]Br)C2NO2)SC1   barrier 12 ± 4 kJ/mol, ΔE = -188 ± 4 kJ/mol  (addition)
  Br/C=C(/OC1=C[C]SC1)C1NO1   barrier 217 ± 4 kJ/mol, ΔE = -141 ± 4 kJ/mol  (addition)
# C/N=C(\OC)C(C)(Cl)CCl
  C=C(CCl)/C(=N/C)OC.Cl   barrier 215 ± 3 kJ/mol, ΔE = 74 ± 3 kJ/mol  (loss of hydrogen chloride)
  C/N=C(OC)/C(C)=C/Cl.Cl   barrier 221 ± 3 kJ/mol, ΔE = 66 ± 3 kJ/mol  (loss of hydrogen chloride)
  C/N=C(OC)/C(C)=C\Cl.Cl   barrier 247 ± 3 kJ/mol, ΔE = 82 ± 3 kJ/mol  (loss of hydrogen chloride)
  C=N/C(OC)=C(/C)CCl.Cl   barrier 264 ± 3 kJ/mol, ΔE = 82 ± 3 kJ/mol  (loss of hydrogen chloride)
  C.C=NC(=O)C(C)(Cl)CCl   barrier 273 ± 3 kJ/mol, ΔE = -6 ± 3 kJ/mol  (loss of methane)
  C/N=C/C(C)(Cl)CCl.C=O   barrier 351 ± 3 kJ/mol, ΔE = 66 ± 3 kJ/mol  (loss of formaldehyde)
# CC(=O)CSO
  CC1(O)CSO1   barrier 214 ± 2 kJ/mol, ΔE = 54 ± 2 kJ/mol
  CC(=O)C=S.O   barrier 217 ± 2 kJ/mol, ΔE = 25 ± 2 kJ/mol  (loss of water)
  C=S.CC(=O)O   barrier 228 ± 2 kJ/mol, ΔE = -5 ± 2 kJ/mol  (loss of acetic acid)
  C/C(O)=C/SO   barrier 255 ± 2 kJ/mol, ΔE = 20 ± 2 kJ/mol  ([1,3] hydrogen shift)
  C=C(O)CSO   barrier 289 ± 2 kJ/mol, ΔE = 49 ± 2 kJ/mol  ([1,3] hydrogen shift)
# CC1=CCCOC1([SiH3])/C=C/N
  CC1=CCCO[SiH2]C1/C=C/N   barrier 145 ± 3 kJ/mol, ΔE = -155 ± 3 kJ/mol
  CC1=CCCOC1([SiH3])CC=N   barrier 283 ± 3 kJ/mol, ΔE = 0 ± 3 kJ/mol  ([1,3] hydrogen shift)
# C=C(C(=S)S)C(=S)OC
  C=C1C(=S)SC1(S)OC   barrier 148 ± 3 kJ/mol, ΔE = 29 ± 3 kJ/mol
  COC(=S)C1(C)SC1=S   barrier 199 ± 3 kJ/mol, ΔE = -2 ± 3 kJ/mol
  C=O.CC(=C=S)C(=S)S   barrier 240 ± 3 kJ/mol, ΔE = 87 ± 3 kJ/mol  (loss of formaldehyde)
  C=C1C(=S)OCC1(S)S   barrier 302 ± 3 kJ/mol, ΔE = -39 ± 3 kJ/mol
# C[C@@]1(N)C=N[C@@H]1N
  C/C(N)=C/N=C/N   barrier 120 ± 2 kJ/mol, ΔE = -93 ± 2 kJ/mol  (ring opening)
  C#N.C/C(N)=C/N   barrier 204 ± 2 kJ/mol, ΔE = -10 ± 2 kJ/mol  (retro-[2+2] cycloaddition)
  CC(N)(C=N)C=N   barrier 288 ± 2 kJ/mol, ΔE = -44 ± 2 kJ/mol
  [C-]#[N+][C@H](N)[C@H](C)N   barrier 288 ± 2 kJ/mol, ΔE = -26 ± 2 kJ/mol
  C[C@@]12N[C@@H]1N[C@@H]2N   barrier 320 ± 2 kJ/mol, ΔE = 68 ± 2 kJ/mol
# CNC1(CN(C)C)CC1
  C=CC(CN(C)C)NC   barrier 260 ± 3 kJ/mol, ΔE = -21 ± 3 kJ/mol
  C/C=C(/CN(C)C)NC   barrier 293 ± 3 kJ/mol, ΔE = -55 ± 3 kJ/mol
  CC/C(CN(C)C)=N\C   barrier 361 ± 3 kJ/mol, ΔE = -66 ± 3 kJ/mol
# CB[C@@H](C)[C@@](C)(Cl)CC
  C/C=C(\C)CC.CBCl   barrier 44 ± 3 kJ/mol, ΔE = -19 ± 3 kJ/mol
  CB/C(C)=C(\C)CC.Cl   barrier 179 ± 3 kJ/mol, ΔE = 66 ± 3 kJ/mol  (loss of hydrogen chloride)
  CBC(C)/C(C)=C\C.Cl   barrier 194 ± 3 kJ/mol, ΔE = 79 ± 3 kJ/mol  (loss of hydrogen chloride)
  CB[C@](C)(CC)[C@@H](C)Cl   barrier 226 ± 3 kJ/mol, ΔE = 7 ± 3 kJ/mol
# CC1=NNC1.N/C=C(\S)C=O
  C[C@@]1([C@H](N)C(=S)C=O)CNN1   barrier 66 ± 3 kJ/mol, ΔE = -16 ± 3 kJ/mol  (addition)
  C[C@@]1([C@](S)(C=N)C=O)CNN1   barrier 128 ± 3 kJ/mol, ΔE = -12 ± 3 kJ/mol  (addition)
# CN(CO)NCCl
  C=NN(C)CO.Cl   barrier 119 ± 2 kJ/mol, ΔE = 44 ± 2 kJ/mol  (loss of hydrogen chloride)
  C=O.CNNCCl   barrier 202 ± 2 kJ/mol, ΔE = 83 ± 2 kJ/mol  (loss of formaldehyde)
  C[N+]1(CO)CN1.[Cl-]   barrier 213 ± 2 kJ/mol, ΔE = 80 ± 2 kJ/mol  (loss of chloride)
  C[NH+](CO)N[CH-]Cl   barrier 288 ± 2 kJ/mol, ΔE = 286 ± 2 kJ/mol  ([1,3] hydrogen shift)
# CC1CC(=N)C1=O
  C=CCC(N)=C=O   barrier 245 ± 2 kJ/mol, ΔE = 54 ± 2 kJ/mol
  CC1CC(=N)[C]O1   barrier 265 ± 9 kJ/mol, ΔE = 155 ± 2 kJ/mol  ([1,2] shift of a group)
  CC1C[C]NC1=O   barrier 274 ± 2 kJ/mol, ΔE = 26 ± 2 kJ/mol  ([1,2] shift of a group)
  CC(=C=O)CC=N   barrier 306 ± 2 kJ/mol, ΔE = 14 ± 2 kJ/mol
  CC(C=O)CC#N   barrier 328 ± 3 kJ/mol, ΔE = -78 ± 2 kJ/mol
  CC1=C(O)C(=N)C1   barrier 335 ± 2 kJ/mol, ΔE = 28 ± 2 kJ/mol
  CC(C)C(=O)C#N   barrier 348 ± 2 kJ/mol, ΔE = -67 ± 2 kJ/mol
# C=C=C=C(C)N=C
  C=C=C1CN=C1C   barrier 122 ± 2 kJ/mol, ΔE = -29 ± 2 kJ/mol  (ring closure (ring of 4))
  CC1=NCCC#C1   barrier 134 ± 2 kJ/mol, ΔE = 35 ± 2 kJ/mol  (ring closure (ring of 6))
  C#N.C=CC#CC   barrier 168 ± 2 kJ/mol, ΔE = -22 ± 2 kJ/mol  (loss of hydrogen cyanide)
  C=NC(=C)C#CC   barrier 242 ± 2 kJ/mol, ΔE = -45 ± 2 kJ/mol  ([1,5] hydrogen shift)
  C#CC1=C(C)N1C   barrier 276 ± 2 kJ/mol, ΔE = 176 ± 2 kJ/mol